Calculated relative energies of isomers, kcal/mol (gas phase, electronic energies; best shapes found; from a machine-learned potential, ±0.6 kcal/mol)

| isomer | energy |
|---|---|
| C=C1C(=O)SC(=O)C1=O | 0 |
| C=C1C(=O)OC(=S)C1=O | 7 |
| C=C1C(=O)C(=O)OC1=S | 9 |
| O=C=C1COC(=S)C1=O | 20 |
| O=C1SC(=O)C2=C1CO2 | 36 |
| O=C1SC2=C(CO2)C1=O | 40 |

---

| isomer | energy |
|---|---|
| CC/C(C)=C\C=N | 0 |
| C/C=C(\C)CC=N | 3 |
| C=N/C=C(/C)CC | 6 |
| C/C=C(\C)C1CN1 | 19 |
| C/C=C(\C)C1[CH-][NH2+]1 | 70 |

---

| isomer | energy |
|---|---|
| CC(C)[Si](C)(Cl)N(C)CBr | 0 |
| CC(Cl)[Si](C)(C)N(C)CBr | 28 |
| CC(Br)[Si](C)(C)N(C)CCl | 29 |

---

| isomer | energy |
|---|---|
| CCC1CC(Br)=CO1 | 0 |
| CCC(C)C(Br)=C=O | 5 |
| CC[C@H]1C[C@@]1(Br)C=O | 6 |
| C/C=C/C/C(Br)=C\O | 9 |

---

| isomer | energy |
|---|---|
| CCC(N)(N)CN | 0 |
| CC(N)(CN)CN | 3 |
| CC([NH3+])([CH-]N)CN | 66 |

---

| isomer | energy |
|---|---|
| Cc1nc(=O)c(C(=N)Cl)c[nH]1 | 0 |
| CC1=NC(=O)C2(C(=N)Cl)CN12 | 31 |
| CC1=NCC2(N=C2Cl)C(=O)N1 | 32 |
| CC1=NC(=O)C2(CN1)N=C2Cl | 40 |
| CC1=NCC2(N=C2Cl)C(O)=N1 | 45 |

---

| isomer | energy |
|---|---|
| CC(C)SC#CO | 0 |
| CC(C)[S+]=C=C[O-] | 9 |
| CC(C)=[S+]/[C-]=C/O | 19 |

---

| isomer | energy |
|---|---|
| CS(=O)(=O)CSSCc1ccncc1 | 0 |
| CS(=O)(O)=CSSCc1ccncc1 | 40 |
| CS1(=O)=CSSCC2(C=CN=CC2)O1 | 60 |

---

| isomer | energy |
|---|---|
| CC(=O)[C@@H]1C[C@H]1C | 0 |
| CC(=O)C1(C)CC1 | 1 |
| C=C(C)/C=C(\C)O | 6 |
| C=C1CCC1(C)O | 14 |
| C[C@@]1(O)[C@@H]2C[C@@]21C | 32 |

---

| isomer | energy |
|---|---|
| CC(=N)C(C)(C)C(C)(C)S | 0 |
| CC(=S)CC(C)(N)C(C)C | 1 |
| CC(=S)C(C)(C)C(C)(C)N | 4 |
| CC1(C)[C@](C)(N)C[C@@]1(C)S | 5 |